Easiest reactions found, calculated (gas phase, electronic energies; products apart; closed-shell steps only; ±0.6 kcal/mol)

C/C=C\C(=O)SCOC
1. CCC=C=O.COC=S; Ea = 52 kcal/mol, ΔE = +21 kcal/mol
2. CC=C=C=O.COCS; Ea = 70 kcal/mol, ΔE = +48 kcal/mol
3. CC=C=C(O)SCOC; Ea = 75 kcal/mol, ΔE = +34 kcal/mol  ([1,3] hydrogen shift)

---

CNCC(C)C(N)N
1. CNCC(C)C=N.N; Ea = 59 kcal/mol, ΔE = +13 kcal/mol  (loss of ammonia)
2. CNC/C(C)=C/N.N; Ea = 73 kcal/mol, ΔE = +13 kcal/mol  (loss of ammonia)
3. C=CC(N)N.[CH2-][NH2+]C; Ea = 86 kcal/mol, ΔE = +88 kcal/mol
4. CCCNC.N=CN; Ea = 101 kcal/mol, ΔE = +11 kcal/mol